Computed reactions and their energies (electronic energies, gas phase; products apart; from a machine-learned potential)

**CPC(ON/C=N\O)[SiH2]O**

| product | reaction energy (kcal/mol) | kind |
|---|---|---|
| CPC(=O)[SiH2]O.N=CNO | -27.6 ± 0.7 |  |
| CPC(O)[SiH2]O.N=CN=O | -3.9 ± 2.1 |  |